Calculated reaction energies (gas phase, electronic energies; reactants and products apart; closed-shell steps only; machine-learned potential, ±0.7 kcal/mol)

From CCS[C@H]1CO[C@](C)(OC)C1
  C=C(CC(CO)SCC)OC   reaction energy 14.9 kcal/mol
  C=C(CC(C)(O)OC)SCC   reaction energy 9.7 kcal/mol

* * *

From O=C(S)C1(Cl)CO1
  OC(=S)C1(Cl)CO1   reaction energy 3.4 kcal/mol  ([1,3] hydrogen shift)
  O=C1SC1(Cl)CO   reaction energy -5.0 kcal/mol
  O=C(S)C(=O)CCl   reaction energy -23.2 kcal/mol
  Cl.S=C1OC12CO2   reaction energy 45.9 kcal/mol  (loss of hydrogen chloride)
  SC1=C(Cl)OCO1   reaction energy 6.1 kcal/mol  ([1,3] shift of a group)
  ClC1CO1.O=C=S   reaction energy -8.9 kcal/mol
  O[C@]1(S)[C@H]2O[C@]21Cl   reaction energy 53.8 kcal/mol

* * *

From C[C@]1(N)/C(=N\C#N)S[C@@H]1F
  C/C(N)=C\F.N#CN=C=S   reaction energy 21.8 kcal/mol  (retro-[2+2] cycloaddition)
  C[C@]12NC(=N)N=C1S[C@@H]2F   reaction energy 1.8 kcal/mol
  CC1(N)[CH-][S+](F)/C1=N/C#N   reaction energy 47.0 kcal/mol  ([1,2] shift of a group)
  N=C=N[C@]12C[C@@]1(N)[C@@H](F)S2   reaction energy 27.7 kcal/mol
  CC(=N)/C(=N\C#N)SCF   reaction energy 8.6 kcal/mol
  CC(N)(/C=N\C#N)C(F)=S   reaction energy 11.8 kcal/mol

* * *

From CC(C)=CCF.O=C=C=CCS
  CC(C)(/C=C/F)C(C=C=O)CS   reaction energy -35.1 kcal/mol  (addition)
  CC(C)(CCF)C(=C=O)/C=C/S   reaction energy -37.3 kcal/mol  (addition)
  CC(C)(/C=C/F)OC=C=CCS   reaction energy -6.4 kcal/mol  (addition)